Calculated reactions, lowest barriers found (electronic energies, gas phase; reactants and products apart)

Start: C=CC(=C)OC.O=C(Cl)Cc1ccc(F)cc1
* C=CC(C)(OC)O/C(Cl)=C\c1ccc(F)cc1, barrier 1.23 ± 0.05 eV; reaction energy 0.10 ± 0.05 eV

Start: CCC(C)(O)SCN
* CCC(C)=O.NCS, barrier 2.08 ± 0.02 eV; reaction energy 0.49 ± 0.02 eV
* C=N.CCC(C)(O)S, barrier 2.18 ± 0.03 eV; reaction energy 1.03 ± 0.02 eV
* C/C=C(\C)SCN.O, barrier 3.13 ± 0.02 eV; reaction energy 0.76 ± 0.02 eV
* C.CCC(=O)SCN, barrier 3.76 ± 0.03 eV; reaction energy 0.04 ± 0.02 eV
* CCC(O)CSCN, barrier 3.88 ± 0.02 eV; reaction energy 0.26 ± 0.02 eV